OB(O)c1ccco1 with 15 partners: lowest computed barriers found (gas phase, no zero-point energy; reactants and products apart; closed-shell steps only; machine-learned potential, ±0.7 kcal/mol)

| partner | products | barrier (kcal/mol) | reaction energy (kcal/mol) |
|---|---|---|---|
| borane | B[C@@H]1C=CO[C@H]1B(O)O | 9.9 | -8.6 |
| methylborane | CBC1(B(O)O)CC=CO1 | 11.7 | -10.4 |
| dimethylborane | CB(C)OB(O)c1ccco1.[H][H] | 21.6 | -22.3 |
| N,N-dimethylvinylamine | CC(OB(O)c1ccco1)N(C)C | 26.8 | -13.9 |
| 2-methoxybutadiene | C=C[C@@]1(OC)C[C@@H]2C=C[C@@]1(B(O)O)O2 | 30.7 | 0.8 |
| phosphaethene | CPOB(O)c1ccco1 | 34.4 | -31.9 |
| furan | OB(O)[C@@]12C=C[C@@H](O1)[C@@H]1OC=C[C@@H]12 | 34.7 | 7.6 |
| methyl vinyl ether | CO[C@@H]1C[C@H]2C=C[C@]1(B(O)O)O2 | 35.9 | -5.3 |
| pyridine | OB(O)C1=C[C@@H]2[C@@H]3C=C[C@@H](N=C3)[C@@H]2O1 | 38.3 | 12.9 |
| hydrogen cyanide | OB(O)[C@@]12C=C[C@@H](N=C1)O2 | 40.5 | 18.8 |
| pyrrole | OB(O)[C@@]12C=C[C@@H](O1)[C@@H]1NC=C[C@@H]12 | 41.0 | 17.7 |
| silane | OB(O)C1([SiH3])C=CCO1 | 41.9 | -2.4 |
| methanethiol | CSC1(B(O)O)C=CCO1 | 42.5 | 1.2 |
| hydrogen sulfide | OB(O)C1(S)C=CCO1 | 43.1 | 4.6 |
| hydroxylamine | NO[B-](O)(O)C1=[O+]C=CC1 | 44.9 | 29.0 |